Lowest calculated barriers found (electronic energies, gas phase; relative to separate molecules; products in contact)

reactant: C#CCC#N.O
product: N#CC/C=C/O
barrier: 50.2 ± 0.4 kcal/mol
reaction energy: -30.5 ± 0.4 kcal/mol

reactant: C#CCC#N.O
product: C=C(O)CC#N
barrier: 50.9 ± 0.4 kcal/mol
reaction energy: -33.8 ± 0.4 kcal/mol

reactant: C#CCC#N.O
product: C#CCC(=N)O
barrier: 55.7 ± 0.4 kcal/mol
reaction energy: -13.3 ± 0.4 kcal/mol

reactant: N#CCC1CO1.O
product: N#CCC(O)CO
barrier: 50.6 ± 0.5 kcal/mol
reaction energy: -27.4 ± 0.5 kcal/mol

reactant: N#CCC1CO1.O
product: N=C(O)CC1CO1
barrier: 55.8 ± 0.5 kcal/mol
reaction energy: -10.0 ± 0.5 kcal/mol

reactant: N#CCC1CO1.O
product: O/N=C/CC1CO1
barrier: 92.4 ± 0.5 kcal/mol
reaction energy: +31.2 ± 0.5 kcal/mol

reactant: N#Cc1ccc(CC(=O)O[O-])cc1
product: N#Cc1ccc(CC2([O-])OO2)cc1
barrier: 11.9 ± 0.9 kcal/mol
reaction energy: +8.6 ± 0.9 kcal/mol

reactant: N#Cc1ccc(CC(=O)O[O-])cc1
product: N#Cc1ccc(COC(=O)[O-])cc1
barrier: 62.8 ± 2.3 kcal/mol
reaction energy: -75.0 ± 0.9 kcal/mol

reactant: NCC(=O)O[O-]
product: NCC1([O-])OO1
barrier: 11.3 ± 0.4 kcal/mol
reaction energy: +7.0 ± 0.4 kcal/mol

reactant: NCC(=O)O[O-]
product: N/C=C(\[O-])OO
barrier: 22.3 ± 0.5 kcal/mol
reaction energy: +9.3 ± 0.4 kcal/mol

reactant: NCC(=O)O[O-]
product: C=N.O=[C-]OO
barrier: 44.2 ± 0.4 kcal/mol
reaction energy: +34.5 ± 0.5 kcal/mol

reactant: NCC(=O)O[O-]
product: O=C1COO1.[NH2-]
barrier: 57.5 ± 0.4 kcal/mol
reaction energy: +50.6 ± 0.4 kcal/mol